Computed reactions, easiest found (gas phase, electronic energies; relative to separate molecules; machine-learned potential, ±3 kJ/mol)

reaction, reaction energy, barrier (kJ/mol)
C#CC1C=CO1.SP1COC1>>C#C[C@H]1C[C@H](SP2COC2)O1  -128  143